Computed reactions, easiest found (gas phase, no zero-point energy; products apart; closed-shell steps only)

reaction, reaction energy, barrier (kJ/mol)
C=CN(C#N)C(=O)O>>C/C=N/C#N.O=C=O,-36 ± 2,167 ± 2
C=CN(C#N)C(=O)O>>C=CN=C=N.O=C=O,1 ± 2,183 ± 2
C=CN(C#N)C(=O)O>>C=CNC#N.O=C=O,-16 ± 2,206 ± 2
C=CN(C#N)C(=O)O>>C/C=N\C#N.O=C=O,-35 ± 2,217 ± 2
C=CN(C#N)C(=O)O>>C#C.N=C=NC(=O)O,180 ± 2,300 ± 2
C=CN(C#N)C(=O)O>>O=C(O)n1[c-][nH+]cc1,24 ± 2,327 ± 2
CCNC(=O)O>>CCN.O=C=O,24 ± 2,183 ± 2
CCNC(=O)O>>CCN=C(O)O,86 ± 2,219 ± 2
CCNC(=O)O>>CCN=C=O.O,96 ± 2,245 ± 2
CCNC(=O)O>>C=C.N=C(O)O,169 ± 2,273 ± 2
CCNC(=O)O>>CCOC(=N)O,93 ± 2,331 ± 2
CCNC(=O)O>>C=C.NC(=O)O,91 ± 2,361 ± 2
CO[C@H](N)[C@@H](O)/C=C/CBr>>Br.C=C/C=C(\O)C(N)OC,54 ± 3,212 ± 3
CO[C@H](N)[C@@H](O)/C=C/CBr>>COC=N.O/C=C/CCBr,46 ± 3,238 ± 3
CO[C@H](N)[C@@H](O)/C=C/CBr>>Br.C=C=C[C@H](O)[C@@H](N)OC,134 ± 3,256 ± 9
CO[C@H](N)[C@@H](O)/C=C/CBr>>COC(N)C=C=CCBr.O,110 ± 3,316 ± 3
CO[C@H](N)[C@@H](O)/C=C/CBr>>CO/C(N)=C\C=C\CBr.O,26 ± 3,324 ± 3
CONC(=O)O>>CON.O=C=O,-5 ± 2,173 ± 2
CONC(=O)O>>CON=C(O)O,40 ± 2,212 ± 2
CONC(=O)O>>C=O.N=C(O)O,-47 ± 2,219 ± 2
CONC(=O)O>>CON=C=O.O,128 ± 2,241 ± 2
C=C[C@](CC)(CN)[C@H](C)OC>>CC[C@]1([C@H](C)OC)CN[C@H]1C,19 ± 3,297 ± 3
COC(=O)N(C(=O)O)C1CC1>>CO/C(O)=N\C1CC1.O=C=O,90 ± 3,76 ± 3
COC(=O)N(C(=O)O)C1CC1>>COC(=O)NC1CC1.O=C=O,-16 ± 3,197 ± 3
COC(=O)N(C(=O)O)C1CC1>>C=CCO/C(=N/C(=O)O)OC,89 ± 3,302 ± 3
COC(=O)N(C(=O)O)C1CC1>>C1=CC1.COC(=O)N=C(O)O,233 ± 3,335 ± 3
COC(=O)N(C(=O)O)C1CC1>>C1=CC1.COC(=O)NC(=O)O,179 ± 3,443 ± 3